Easiest reactions found, calculated (electronic energies, gas phase; reactants and products apart; closed-shell steps only; from a machine-learned potential, ±3 kJ/mol)

From C=C=C.CNC

| product | reaction energy (kJ/mol) | barrier (kJ/mol) |
|---|---|---|
| C=[C-]C[NH+](C)C | +143 | 171 |

From C=C=CC(C)C.CNC

| product | reaction energy (kJ/mol) | barrier (kJ/mol) |
|---|---|---|
| [CH2-]/C(=C/C(C)C)[NH+](C)C | +101 | 129 |

From C=C=CC(F)F.CNC

| product | reaction energy (kJ/mol) | barrier (kJ/mol) |
|---|---|---|
| [CH2-]/C(=C\C(F)F)[NH+](C)C | +49 | 74 |

From C=C=CC1CC1.CNC

| product | reaction energy (kJ/mol) | barrier (kJ/mol) |
|---|---|---|
| [CH2-]/C(=C/C1CC1)[NH+](C)C | +78 | 113 |

From C=C=CC#N.CNC

| product | reaction energy (kJ/mol) | barrier (kJ/mol) |
|---|---|---|
| C=C([CH-]C#N)[NH+](C)C | -14 | 40 |
| C=C=CC(=N)N(C)C | -64 | 180 |

From C=C=CCC=C.CNC

| product | reaction energy (kJ/mol) | barrier (kJ/mol) |
|---|---|---|
| C=CC/C=C(/[CH2-])[NH+](C)C | +80 | 116 |
| C=C=CCC(C)N(C)C | -89 | 192 |

From C=C=CCC#N.CNC

| product | reaction energy (kJ/mol) | barrier (kJ/mol) |
|---|---|---|
| [CH2-]/C(=C\CC#N)[NH+](C)C | +57 | 88 |
| C[NH+](C)C/[C-]=C/CC#N | +113 | 161 |
| C=C=CCC(=N)N(C)C | -56 | 202 |

From C=C=CC=C.CNC

| product | reaction energy (kJ/mol) | barrier (kJ/mol) |
|---|---|---|
| C=C[CH-]C(=C)[NH+](C)C | +43 | 114 |
| C=C/C=C\CN(C)C | -131 | 124 |
| C=C=CC(C)N(C)C | -76 | 210 |

From C=C=CC1CCC1.CNC

| product | reaction energy (kJ/mol) | barrier (kJ/mol) |
|---|---|---|
| C=[C-]C(C1CCC1)[NH+](C)C | +139 | 192 |

From C=C=CCF.CNC

| product | reaction energy (kJ/mol) | barrier (kJ/mol) |
|---|---|---|
| C=C(CCF)CNC | -158 | 247 |

From C=C=CN(C)C.CNC

| product | reaction energy (kJ/mol) | barrier (kJ/mol) |
|---|---|---|
| CC#CN(C)C.CNC | +5 | 167 |
| C=CC(N(C)C)N(C)C | -120 | 187 |
| C=[C-]C(NC)[N+](C)(C)C | +175 | 428 |

From C=C=CCO.CBC

| product | reaction energy (kJ/mol) | barrier (kJ/mol) |
|---|---|---|
| CB(C)C/C=C\CO | -185 | 12 |
| CBC/C(C)=C\CO | -147 | 88 |
| C=C(C)C(BC)CO | -146 | 89 |
| CB(C)C=C=CCO.[H][H] | -23 | 95 |